Computed reactions and their energies (gas phase, no zero-point energy; products in contact; closed-shell steps only)

{
  "reactant": "COc1ccc(COP(=O)([O-])O)cc1",
  "reactions_kj_mol": [
    {
      "product": "C=C1C=CC(OC)=CC1OP(=O)([O-])O",
      "reaction_energy": 112,
      "error": 4,
      "type": "[3,3] sigmatropic shift"
    }
  ]
}

{
  "reactant": "COCCOP(=O)([O-])O",
  "reactions_kj_mol": [
    {
      "product": "C[O-].O=P1(O)OCCO1",
      "reaction_energy": 180,
      "error": 3,
      "type": "loss of methoxide"
    },
    {
      "product": "COP(=O)([O-])OCCO",
      "reaction_energy": -30,
      "error": 3
    },
    {
      "product": "COP(=O)(O)OCC[O-]",
      "reaction_energy": 159,
      "error": 3,
      "type": "[1,6] shift of a group"
    }
  ]
}

{
  "reactant": "COP(=O)([O-])O",
  "reactions_kj_mol": [
    {
      "product": "CO.O=P(=O)[O-]",
      "reaction_energy": 75,
      "error": 2,
      "type": "loss of methanol"
    },
    {
      "product": "[O-]P1(O)(O)CO1",
      "reaction_energy": 227,
      "error": 2
    }
  ]
}